Isomers by computed energy, kJ/mol (gas phase, no zero-point energy; best shapes found; ±1.5 kJ/mol)

C/C=N/NC  0
CC/N=N/C  1
C=NNCC  10